Ring closure (ring of 4): 6 computed examples (gas phase, electronic energies; ±0.02 eV)

(reaction energy; eV)
- C=NC(=C)CCCC → CCCCC1=NCC1: 0.03
- C=CC(=S)C(=O)O → O=C(O)C1=CCS1: 0.07
- C=N/C(CC(C)C)=C(\C)NC → CNC1(C)CN=C1CC(C)C: 0.17
- C=C/C(O)=C/SC → CSC1CC=C1O: 0.47
- C[SiH2]C(C)(N)C#CCl → C[SiH2]C1(C)[C-]=C(Cl)[NH2+]1: 2.03
- C=C(N)/C=C/CCl → NC1=CC(CCl)C1: 0.32